[R]C=C=O with pyridine ([4+2] cycloaddition): calculated barriers for 5 substituents R (gas phase, electronic energies; relative to separate molecules; lowest routes found; machine-learned potential, ±0.8 kcal/mol)

R = methylsulfonyl: CS(=O)(=O)C=C=O.c1ccncc1 → CS(=O)(=O)C1C(=O)N2C=CC1C=C2

| R | barrier (kcal/mol) | reaction energy (kcal/mol) |
|---|---|---|
| chloro | 46 | +1 |
| methylsulfonyl | 48 | +8 |
| fluoromethyl | 49 | +7 |
| dimethylphosphino | 50 | +13 |
| H | 50 | +9 |